Lowest calculated barriers found (gas phase, electronic energies; reactants and products apart; closed-shell steps only; machine-learned potential)

reaction, barrier, reaction energy (kcal/mol)
CNOC=O -> C=N.O=CO | 45.8 ± 0.3 | -19.9 ± 0.3
C/C([O-])=C(C)/[N+](O)=[Si](/Cl)C#N -> CC(=O)/C(C)=N\[OH+][Si](Cl)=C=[N-] | 16.4 ± 0.8 | +2.7 ± 0.8
CCCC1C=N1.NC(=O)O -> CCCC1=N[C@H]1O[C@H](N)O | 51.9 ± 0.7 | +10.6 ± 0.7
CCCC1C=N1.NC(=O)O -> NC(=O)O.[C-]#[N+]CCCC | 57.7 ± 0.8 | -22.4 ± 0.7
CCCC1C=N1.NC(=O)O -> CCCC1=CN1C(N)(O)O | 58.3 ± 0.7 | +33.9 ± 0.7
COC(C(=O)Br)=C(C)C -> C=C(C)/C(OC)=C(\O)Br | 39.7 ± 0.7 | +20.4 ± 0.6
COC(C(=O)Br)=C(C)C -> Br.C=C(C)C(=C=O)OC | 47.0 ± 0.6 | +36.8 ± 0.7
COC(C(=O)Br)=C(C)C -> COC1(Br)C(=O)C1(C)C | 55.7 ± 0.7 | +31.4 ± 0.6
COC(C(=O)Br)=C(C)C -> COC1=C(Br)OC1(C)C | 57.2 ± 0.6 | +31.1 ± 0.6
COC(C(=O)Br)=C(C)C -> C=O.CC(C)=C=C(O)Br | 76.3 ± 0.7 | +43.8 ± 0.6
COC(C(=O)Br)=C(C)C -> CC(C)(C)C(=O)C(=O)Br | 77.0 ± 0.6 | -17.6 ± 0.6
CN1NCCS1 -> C=S.[CH2-]/[NH+]=N\C | 42.1 ± 0.4 | +45.1 ± 0.4
CN1NCCS1 -> C=NN(C)SC | 61.3 ± 0.5 | +8.9 ± 0.4
CN1NCCS1 -> C=NSCCN | 72.5 ± 0.4 | -11.5 ± 0.4
CN1NCCS1 -> C=CNN(C)S | 73.4 ± 2.1 | +16.6 ± 0.4
CN1NCCS1 -> C=CSN(C)N | 79.0 ± 0.5 | +14.1 ± 0.4
CN1NCCS1 -> C=NNCCS | 80.7 ± 0.4 | -0.6 ± 0.4
CC1=C[C@](C)([C@@H](C)F)ON1 -> CC1=C[C@](C)([C@@H](C)F)[OH+][N-]1 | 54.5 ± 0.7 | +39.9 ± 0.7
CC#COCl.CC1=CBCN1 -> CC1=[NH+]C[BH-]2C1C2(C)C(=O)Cl | 0.7 ± 2.1 | -102.3 ± 0.8
CNCC(F)(F)C(C)C -> CN/C=C(/F)C(C)C.F | 65.8 ± 0.6 | +23.3 ± 0.6
CNCC(F)(F)C(C)C -> CNCC(F)=C(C)C.F | 68.2 ± 0.6 | +22.1 ± 0.6
CNCC(F)(F)C(C)C -> C=N.CC(C)C(C)(F)F | 91.7 ± 2.1 | +14.1 ± 0.6
CC(C)/N=C\F.S[C@@]12C[C@@H](C1)P2 -> C=NC(C)C.FP1[C@@H]2C[C@@]1(S)C2 | 51.0 ± 0.8 | -22.6 ± 0.8
COC/C=C/OCS -> C=S.COCCC=O | 33.3 ± 0.6 | +8.2 ± 0.6
COC/C=C/OCS -> C=S.COC/C=C/O | 44.9 ± 0.6 | +16.6 ± 0.6
COC/C=C/OCS -> C=CCOCS.C=O | 51.9 ± 0.6 | +11.6 ± 0.6
COC/C=C/OCS -> COCC1COCS1 | 59.6 ± 2.1 | -18.5 ± 0.6
COC/C=C/OCS -> C=C=COCS.CO | 75.6 ± 0.6 | +30.1 ± 0.6
CC1(F)NN1F.CNOC1CN1 -> CC1(F)N=N1.CNOC1CN1.F | 4.7 ± 0.9 | -31.9 ± 0.8
CC1(F)NN1F.CNOC1CN1 -> CN(O[C@H]1CN1)[C@](C)(F)N=N.F | 29.2 ± 0.9 | -55.6 ± 0.8
C/C(N)=C1\CCCON1C -> C/N=C(\CCC=O)C(C)N | 22.7 ± 0.8 | -31.6 ± 0.7